Lowest calculated barriers found (gas phase, electronic energies; products apart; closed-shell steps only)

# C[C@H]1C[C@@H]2OC[C@H]12
→ C[C@H]1C=C[C@@H]1CO: barrier 262 ± 1 kJ/mol, ΔE -28 ± 1 kJ/mol
→ C=O.CC1C=CC1: barrier 267 ± 9 kJ/mol, ΔE 58 ± 1 kJ/mol  (retro-[2+2] cycloaddition)